Addition, calculated (electronic energies, gas phase; relative to the pair in contact; closed-shell steps only)

reaction energy in kJ/mol
CO.[O-]C#COC(F)(F)F → [O-]/C(=C\OC(F)(F)F)CO: -146 ± 3
F.N#C/[C-]=C\C=O → N#CC(F)/C=C\[O-]: +2 ± 2
F.N#C/[C-]=C\C=O → N#CC(F)/C=C/[O-]: +1 ± 2
C=[N+]([O-])[O-].O=CC1=CC(=O)C=CC1=O → C=[N+]([O-])OC1C(=O)C=CC(=O)/C1=C/[O-]: -8 ± 4
COC(=O)C[NH3+].N → COC(N)(O)C[NH3+]: +51 ± 2
C=[N+]([O-])[O-].CC(=O)OC=N → CC(=O)O/C=[NH+]\CN([O-])[O-]: +154 ± 9
C=[N+]([O-])[O-].CC(=O)OO → CC([O-])(C[N+](=O)[O-])OO: +13 ± 3